Isomers by computed energy, kcal/mol (gas phase, no zero-point energy; best shapes found; machine-learned potential)

NCC(F)F  0.0
NC(F)CF  0.8 ± 0.3
[NH3+]C[C-](F)F  72.4 ± 0.3

---

O=NC1=CC=CC1  0.0
O=NC1C=CC=C1  8.1 ± 0.5
C1=C[C@@H]2[C@@H]3[C@H]1ON32  32.4 ± 0.5

---

C=C1S[C@@H](C)N(CC)[C@H]1N  0.0
C=C(C=N)SC(C)NCC  12.7 ± 0.7
C=CN(CC)C(N)C(C)=S  12.9 ± 0.7

---

C[Si]1(C(N)S)CCCC1  0.0
C=CCC[C@@H](N)[Si@@H](C)S  6.7 ± 0.6
C=CCC[Si@@H](C)[C@@H](N)S  23.4 ± 0.6
C=CCC[Si@@H](C)[C@@H]([NH3+])[S-]  44.9 ± 0.6

---

O=C1C=CC([O-])(F)C(CF)=C1  0.0
O=C1C=CC([O-])(F)C=C1CF  4.2 ± 0.8
O=C1C(CF)=CC([O-])=CC1F  8.3 ± 0.8

---

CC1=C2OCC(N)N2NCN1  0.0
CC1NCNN=C1OCC=N  2.4 ± 0.8
C=NN1[C@@H](C(C)=N)OC[C@@H]1N  6.1 ± 0.8
C=NN1/C(=C(/C)N)OCC1N  6.6 ± 0.8
C[C@@H]1N[C@@H]2NN3[C@H](N)CO[C@]213  25.0 ± 0.8